Computed activation energies (electronic energies, gas phase; relative to separate molecules; closed-shell steps only; machine-learned potential)

# C=CC(=N)CS.SC1=NCCS1
1. CC(C(=N)CS)N1CCSC1=S; activation energy 24 ± 1 kcal/mol  (addition)


# CS/N=C(/Cl)C(C)Cl
1. C=C/C(Cl)=N\SC.Cl; activation energy 59 ± 1 kcal/mol  (loss of hydrogen chloride)
2. C.C/C(Cl)=C(/Cl)N=S; activation energy 77 ± 1 kcal/mol  (loss of methane)
3. CS/N=C(/Cl)CCCl; activation energy 78 ± 1 kcal/mol


# CC(CO)NS
1. C=CCO.NS; activation energy 74 ± 1 kcal/mol
2. C=C(C)NS.O; activation energy 77 ± 1 kcal/mol  (loss of water)
3. C/C=C/O.NS; activation energy 78 ± 1 kcal/mol
4. C/C=N/S.CO; activation energy 101 ± 1 kcal/mol  (loss of methanol)
5. C=O.CCNS; activation energy 106 ± 1 kcal/mol  (loss of formaldehyde)


# CSC1=C(Cl)CN(C)N1
1. CSC1=C(Cl)C[NH+](C)[N-]1; activation energy 53 ± 1 kcal/mol  ([1,2] hydrogen shift)
2. CSC1=C(Cl)[CH-]N(C)[NH2+]1; activation energy 67 ± 1 kcal/mol  (hydrogen shift)


# C[C@H](CS)[C@](C)(O)S
1. CC(=S)C(C)CS.O; activation energy 41 ± 1 kcal/mol  (loss of water)
2. CC(=O)C(C)CS.S; activation energy 45 ± 1 kcal/mol  (loss of hydrogen sulfide)
3. C/C(O)=C(/C)CS.S; activation energy 59 ± 1 kcal/mol  (loss of hydrogen sulfide)
4. C=C(S)C(C)CS.O; activation energy 73 ± 1 kcal/mol  (loss of water)
5. C=C(C)C(C)(O)S.S; activation energy 80 ± 2 kcal/mol  (loss of hydrogen sulfide)
6. C[C@@H](O)[C@](C)(S)CS; activation energy 80 ± 1 kcal/mol
7. C=S.CCC(C)(O)S; activation energy 81 ± 1 kcal/mol


# C=C=NOC(N)(F)Br
1. Br.C=C=NOC(=N)F; activation energy 22 ± 1 kcal/mol  (loss of hydrogen bromide)